[1,2] shift of a group, calculated barrier and reaction energy (gas phase, no zero-point energy; closed-shell steps only)

(barrier, reaction energy; kcal/mol)
- CC[B-]1(C)C=[O+]C2=CSC21F → CCB1[C@H](C)OC2=CS[C@]12F: 1.2 ± 0.8, -18.9 ± 0.8
- SN1BNC2=C1CCC2 → S[BH-]1N=C2CCCC2=[NH+]1: 28.7 ± 0.7, 2.8 ± 0.6
- C[Si](C)(C)C=N → [CH]N[Si](C)(C)C: 34.2 ± 0.4, 22.0 ± 0.4
- F/C=C1/OCCONS1 → N=S1OCCO/C1=C/F: 41.4 ± 2.1, -7.8 ± 0.6
- N=C[N+](=O)[O-] → N=CON=O: 44.6 ± 0.4, -5.8 ± 0.3
- N#C/C(Br)=C\F → [C-]#[N+]/C(Br)=C\F: 59.1 ± 0.4, 23.5 ± 0.4